[R]C=C[N+](=O)[O-] ([1,2] shift of a group): computed barriers against R (gas phase, no zero-point energy; closed-shell steps only; lowest routes found)

R = cyanomethyl: N#CC/C=C/[N+](=O)[O-] → N#CC/C=C/ON=O

barrier, kJ/mol
N#CC/C=C/[N+](=O)[O-] → N#CC/C=C/ON=O: 259 ± 2
CC/C=C/[N+](=O)[O-] → CC/C=C/ON=O: 259 ± 2
O=[N+]([O-])/C=C/C(F)(F)F → O=NO/C=C/C(F)(F)F: 243 ± 3
C#C/C=C/[N+](=O)[O-] → C#C/C=C/ON=O: 247 ± 2
C#CC/C=C/[N+](=O)[O-] → C#CC/C=C/ON=O: 262 ± 2
CC(C)(C)/C=C/[N+](=O)[O-] → CC(C)(C)/C=C/ON=O: 286 ± 3
O=[N+]([O-])/C=C/F → O=NO/C=C/F: 268 ± 2
COC/C=C/[N+](=O)[O-] → COC/C=C/ON=O: 261 ± 2
CS/C=C/[N+](=O)[O-] → CS/C=C/ON=O: 255 ± 2
O=[N+]([O-])/C=C/C(F)F → O=NO/C=C/C(F)F: 246 ± 2
C=C[N+](=O)[O-] → C=CON=O: 251 ± 2
C[Si](C)(C)/C=C/[N+](=O)[O-] → C[Si](C)(C)/C=C/ON=O: 240 ± 3
O=[N+]([O-])/C=C/Br → O=NO/C=C/Br: 253 ± 2
O=[N+]([O-])/C=C/C1CCC1 → O=NO/C=C/C1CCC1: 262 ± 3
CP(C)/C=C/[N+](=O)[O-] → CP(C)/C=C/ON=O: 247 ± 2
O=[N+]([O-])/C=C/B(O)O → O=NO/C=C/B(O)O: 236 ± 2
O=[N+]([O-])/C=C/C1CC1 → O=NO/C=C/C1CC1: 268 ± 2